Calculated reaction energies (gas phase, no zero-point energy; relative to separate molecules; products apart, ions in contact; closed-shell steps only)

Reactant: CNCC(=N)C(C)(N)O
Product: CNCC(=N)C(C)=O.N
Reaction energy: 11.0 ± 0.6 kcal/mol

Reactant: CNCC(=N)C(C)(N)O
Product: CNCC(=N)C(C)=N.O
Reaction energy: 12.9 ± 0.6 kcal/mol

Reactant: CNCC(=N)C(C)(N)O
Product: C=C(N)C(=N)CNC.O
Reaction energy: 20.1 ± 0.6 kcal/mol

Reactant: CNCC(=N)C(C)(N)O
Product: [CH2-]C([NH3+])(O)C(=N)CNC
Reaction energy: 61.8 ± 0.6 kcal/mol

Reactant: CNCC(=N)C(C)(N)O
Product: CC(N)(O)C#N.CNC
Reaction energy: 17.2 ± 0.6 kcal/mol

Reactant: C=C[C@H](CCC)[C@](C)(O)CC
Product: C/C=C/CCC.C=C(O)CC
Reaction energy: 19.8 ± 0.4 kcal/mol

Reactant: C=C[C@H](CCC)[C@](C)(O)CC
Product: C.C=CC(CCC)C(=O)CC
Reaction energy: 7.0 ± 0.4 kcal/mol

Reactant: C=C[C@H](CCC)[C@](C)(O)CC
Product: C=CC(CCC)C(C)=O.CC
Reaction energy: 10.6 ± 0.4 kcal/mol

Reactant: C#CN=C=NC1CCC1
Product: C#CN(C#N)C1CCC1
Reaction energy: -2.7 ± 0.6 kcal/mol

Reactant: C#CN=C=NC1CCC1
Product: C=C=NC1=NC12CCC2
Reaction energy: 11.0 ± 0.6 kcal/mol

Reactant: O=C1CCC1=S.OC1(Br)CO1
Product: O=C1CC[C@]1(S)O[C@@]1(Br)CO1
Reaction energy: -14.0 ± 0.8 kcal/mol

Reactant: O=C1CCC1=S.OC1(Br)CO1
Product: CCC(=S)C(=O)OC1(Br)CO1
Reaction energy: -30.7 ± 0.8 kcal/mol

Reactant: C=NC(/C=C/O)CC(=C)F
Product: C=C(F)CC/N=C/C=C/O
Reaction energy: -8.8 ± 0.7 kcal/mol

Reactant: C=NC(/C=C/O)CC(=C)F
Product: C=C(F)C[C@H]1[C@H](C=O)N1C
Reaction energy: 5.1 ± 0.7 kcal/mol

Reactant: N[C@H]1CC(=O)[C@@H](Cl)C[SiH2]1
Product: C=C(O)C(Cl)C[SiH2]C=N
Reaction energy: 24.6 ± 0.6 kcal/mol

Reactant: N[C@H]1CC(=O)[C@@H](Cl)C[SiH2]1
Product: Cl.NC1CC(=O)C=C[SiH2]1
Reaction energy: 13.8 ± 0.6 kcal/mol

Reactant: N[C@H]1CC(=O)[C@@H](Cl)C[SiH2]1
Product: O[C@]12C[C@H](N1)[SiH2]C[C@@H]2Cl
Reaction energy: 13.4 ± 0.6 kcal/mol

Reactant: N[C@H]1CC(=O)[C@@H](Cl)C[SiH2]1
Product: C=C(N)[SiH2]CC(Cl)C=O
Reaction energy: 16.0 ± 0.6 kcal/mol

Reactant: N[C@H]1CC(=O)[C@@H](Cl)C[SiH2]1
Product: NC1CC(O)=C(Cl)C[SiH2]1
Reaction energy: 4.5 ± 0.6 kcal/mol

Reactant: N[C@H]1CC(=O)[C@@H](Cl)C[SiH2]1
Product: O=C1CC([SiH2]CCCl)N1
Reaction energy: 5.3 ± 0.6 kcal/mol

Reactant: CC(OO)(C(N)=O)N(Cl)Br
Product: C/C(=N/Cl)C(N)=O.O=[OH+].[Br-]
Reaction energy: 34.4 ± 2.1 kcal/mol

Reactant: CC(OO)(C(N)=O)N(Cl)Br
Product: CC(OO)(C(=N)O)N(Cl)Br
Reaction energy: 16.6 ± 0.7 kcal/mol

Reactant: CC(OO)(C(N)=O)N(Cl)Br
Product: CO.NC(=O)C(=O)N(Cl)Br
Reaction energy: -41.1 ± 0.7 kcal/mol

Reactant: CC(OO)(C(N)=O)N(Cl)Br
Product: C=C(C(N)=O)N(Cl)Br.OO
Reaction energy: 22.3 ± 0.7 kcal/mol

Reactant: C[Si@H](F)[C@](C)(S)C#N
Product: CC(S)=C=N[SiH](C)F
Reaction energy: 4.8 ± 0.6 kcal/mol

Reactant: C[Si@H](F)[C@](C)(S)C#N
Product: C[Si@H](F)[C@]1(C)SC1=N
Reaction energy: 14.2 ± 0.6 kcal/mol

Reactant: C[Si@H](F)[C@](C)(S)C#N
Product: C=C(C#N)[SiH](C)F.S
Reaction energy: 17.9 ± 0.6 kcal/mol